Easiest reactions found, calculated (electronic energies, gas phase; relative to separate molecules; ±0.8 kcal/mol)

ClC(Cl)=C1NN1.NC(=O)/C=C\Cl
  NC(O)(/C=C\Cl)C(Cl)(Cl)C1=NN1   Ea = 23 kcal/mol, reaction energy +3 kcal/mol  (addition)
  NC(=O)CC(Cl)C(Cl)(Cl)C1=NN1   Ea = 31 kcal/mol, reaction energy -27 kcal/mol  (addition)
  NC(O)(/C=C\Cl)N1NC1=C(Cl)Cl   Ea = 34 kcal/mol, reaction energy +1 kcal/mol  (addition)
  NC1=CC(Cl)C(Cl)(Cl)C2(NN2)O1   Ea = 50 kcal/mol, reaction energy -33 kcal/mol  ([4+2] cycloaddition)